Isomers, calculated energies in kcal/mol (electronic energies, gas phase; best shapes found; ±0.6 kcal/mol)

| isomer | energy |
|---|---|
| OC1NC(CNP)=CO1 | 0.0 |
| PNCC1=NOCOC1 | 35.0 |
| PNCC1=COCON1 | 44.4 |

---

| isomer | energy |
|---|---|
| COCOC(=O)C#N | 0.0 |
| N#CC1(O)CCOO1 | 50.1 |
| CCOOC(=O)C#N | 51.5 |

---

| isomer | energy |
|---|---|
| CS[C@@H](C)[C@]1(C)CC1=O | 0.0 |
| CSC(C)OC1=C(C)C1 | 29.8 |
| C[CH-][S+](C)C1(C)CC1=O | 54.0 |

---

| isomer | energy |
|---|---|
| CC(=N)CC(Cl)Cl | 0.0 |
| C=C(Cl)C(C)(N)Cl | 1.7 |
| CC1(N)CC1(Cl)Cl | 16.5 |

---

| isomer | energy |
|---|---|
| COCC1CC(=O)NC1=O | 0.0 |
| COCC1CC(O)=NC1=O | 16.2 |
| COCC1CC(=O)N=C1O | 17.2 |
| COCC1CC(=N)OC1=O | 19.2 |
| COCC(C)C(=O)N=C=O | 19.5 |
| COCCCC(=O)N=C=O | 20.6 |
| COCC1=C(O)NC(=O)C1 | 21.8 |
| COCC1C=C(O)NC1=O | 25.7 |
| COCC(C=C=O)C(N)=O | 32.5 |
| COCC(=C=O)CC(N)=O | 32.9 |

---

| isomer | energy |
|---|---|
| O=C1CC(CO)C(=O)N1 | 0.0 |
| O=C1N=C(O)CC1CO | 15.8 |
| NC(=O)CC1COC1=O | 16.0 |
| O=C1CC(CO)C(O)=N1 | 18.2 |
| O=C1N[C@@]2(O)C[C@@H]1CO2 | 19.2 |
| CC(CO)C(=O)N=C=O | 19.8 |
| O=C=NC(=O)CCCO | 20.0 |
| O=C1CC(CO)=C(O)N1 | 22.9 |
| O=C1NC(O)=CC1CO | 23.9 |
| NC(=O)C(C=C=O)CO | 32.0 |

---

| isomer | energy |
|---|---|
| C/C(Br)=C(/O)C=O | 0.0 |
| C=C(Br)/C(O)=C/O | 12.1 |
| O=C=C(Br)CCO | 16.4 |
| C=C(Br)/C(O)=C\O | 17.1 |
| OC1=C(Br)CC1O | 20.2 |
| O[C@@]12O[C@@H]1C[C@H]2Br | 32.8 |
| O[C][C@@]1(Br)C[C@H]1O | 60.9 |

---

| isomer | energy |
|---|---|
| CCCCC1=NC[C@@H]2[C@H]1N2C | 0.0 |
| CCCC=C=NCC1CN1C | 28.9 |
| [CH2-]/[N+](C)=C\CN=C=CCCC | 48.8 |
| CCCC=C=NC[C-]1C[NH+]1C | 73.5 |
| CCCC=C=NCC1[CH-][NH+]1C | 81.0 |

---

| isomer | energy |
|---|---|
| C=CN(C)BSC | 0.0 |
| CS[BH-]1CC=[N+]1C | 23.2 |
| [CH-]=C[NH+](C)BSC | 87.2 |

---

| isomer | energy |
|---|---|
| C=C(N)C#CCC(C)CN | 0.0 |
| C[C@@]12CN[C@](C)(N)C=C1C2 | 2.6 |
| CC(N)=C=C1CC1(C)CN | 16.0 |
| C=C([NH3+])/[C-]=C1\CC1(C)CN | 66.6 |